Easiest computed reactions found for CC(=N)[SiH3], by partner (electronic energies, gas phase; relative to separate molecules)

barrier and reaction energy in eV
nitrone → CN1CNC(C)([SiH3])O1   0.20 ± 0.03   -0.99 ± 0.03
methylenetrimethylphosphorane → C/C([SiH3])=N/P(C)(C)(C)C   0.63 ± 0.03   -0.26 ± 0.03
imidazole → C[C@](N)([SiH3])[C@H]1C=NC=N1   0.94 ± 0.03   -0.12 ± 0.03
2-methoxybutadiene → COC1=CCNC(C)([SiH3])C1   1.16 ± 0.03   -1.31 ± 0.03
pyridine → C[C@]1([SiH3])N[C@H]2C=C[C@@H]1C=N2   1.30 ± 0.03   0.36 ± 0.03
aniline → C[C@](N)([SiH3])[C@H]1C=CC=CC1=N   1.34 ± 0.03   0.38 ± 0.03
1,3-butadiene → C=CC(C)NC(=C)[SiH3]   1.61 ± 0.02   -0.70 ± 0.02
methyl vinyl ether → C=C([SiH3])NC(C)OC   1.64 ± 0.02   -0.87 ± 0.02
silane → CC([SiH3])N[SiH3]   1.97 ± 0.02   -1.51 ± 0.02